Calculated relative energies of isomers, kJ/mol (electronic energies, gas phase; best shapes found; machine-learned potential)

C=C=C(C)C(C)=O < C=C(C#CC)OC < C=C=C=C(C)OC < C=[O+][C-](C)C#CC
0, 105 ± 1, 133 ± 1, 278 ± 1

C[C@@H]1C[C@@H]2N=CS[C@@H]2C1 < CC1CC=C(NC=S)C1 < CC1CC/C(=N\C=S)C1 < C=N[C@H]1C[C@@H](C)CC1=S < C[C@H]1C[C@@H]2[C@H](C1)N2C=S
0, 39 ± 3, 65 ± 3, 104 ± 3, 140 ± 3

C/C=C(/C)[SiH](N)C=O < C[C@@H]1[C@H](C)[Si@@]1(N)C=O < C=C[C@@]1(C)[C@@H](O)[Si@H]1N < C/C=C(/C)[Si@@H]1N[C@@H]1O
0, 54 ± 2, 101 ± 2, 120 ± 2

C/[NH+]=C(\N)C1[BH2-]S1 < BSC/C(N)=N/C < C[NH2+]C(=N)C1[BH2-]S1
0, 1 ± 2, 88 ± 2